Easiest reactions found, calculated (gas phase, no zero-point energy; products apart; closed-shell steps only)

reaction, reaction energy, barrier (eV)
[SiH3]CN=C=S>>C[SiH2]SC#N  -1.15 ± 0.02  2.20 ± 0.02
[SiH3]CN=C=S>>S=CN1C[SiH2]1  0.53 ± 0.02  2.48 ± 0.02
[SiH3]CN=C=S>>C=[SiH2].N#CS  1.92 ± 0.02  2.51 ± 0.02
[SiH3]CN=C=S>>[SiH3]SC1=NC1  0.91 ± 0.02  2.62 ± 0.02
[SiH3]CN=C=S>>C[SiH2]N=C=S  -1.82 ± 0.02  2.88 ± 0.02
[SiH3]CN=C=S>>[SiH3]CC1=NS1  1.29 ± 0.02  2.90 ± 0.09
[SiH3]CN=C=S>>[SiH3]C1N=C1S  1.60 ± 0.02  3.70 ± 0.02
CN=C=S>>CC1=NS1  1.39 ± 0.01  2.98 ± 0.09
CN=C=S>>S=C1CN1  1.53 ± 0.01  3.38 ± 0.01
CN=C=S>>C=NC=S  0.92 ± 0.01  3.74 ± 0.01
CN=C=S>>SC1=NC1  1.65 ± 0.01  3.85 ± 0.01
NC(=O)CN=C=S>>N=C(O)CN=C=S  0.52 ± 0.02  2.07 ± 0.02
NC(=O)CN=C=S>>N/C(O)=C\N=C=S  0.82 ± 0.02  2.69 ± 0.02
NC(=O)CN=C=S>>N=C1CO1.N=C=S  2.59 ± 0.02  2.84 ± 0.02
NC(=O)CN=C=S>>NC1C=NC(=S)O1  0.91 ± 0.02  2.84 ± 0.02
NC(=O)CN=C=S>>O=C1CN=C(S)N1  0.04 ± 0.02  2.91 ± 0.02
NC(=O)CN=C=S>>N/C([O-])=C/N=C=[SH+]  1.79 ± 0.02  3.25 ± 0.02
NC(=O)CN=C=S>>NC(=O)/C=N/C=S  0.87 ± 0.02  3.51 ± 0.02
NC(=O)CN=C=S>>C=NC=S.N=C=O  1.60 ± 0.02  3.55 ± 0.02
NC(=O)CN=C=S>>CN=C=S.N=C=O  0.68 ± 0.02  3.85 ± 0.03
N#CCCN=C=S>>C=CC#N.N#CS  1.20 ± 0.02  2.21 ± 0.02
N#CCCN=C=S>>C=C=NC(=S)N=C  1.96 ± 0.02  2.78 ± 0.02
N#CCCN=C=S>>C=CC#N.N=C=S  0.84 ± 0.02  3.38 ± 0.03
N#CCCN=C=S>>C#N.C=CN=C=S  1.15 ± 0.02  3.88 ± 0.09
N#CCCN=C=S>>N=C=CCN=C=S  1.12 ± 0.02  4.07 ± 0.02
N#CCCN=C=S>>N=C1CC1N=C=S  1.74 ± 0.02  4.67 ± 0.02